Lowest calculated barriers found (gas phase, no zero-point energy; reactants and products apart; closed-shell steps only)

Start: C1OC[O+]2CC12
→ C1=[O+]COCC1: barrier 99 ± 1 kJ/mol, ΔE = -95 ± 1 kJ/mol

* * *

Start: CCCN1C=CC1C
→ C/C=C/C=N/CCC: barrier 113 ± 2 kJ/mol, ΔE = -90 ± 2 kJ/mol
→ C/C=C\C=N/CCC: barrier 193 ± 3 kJ/mol, ΔE = -68 ± 2 kJ/mol
→ C=CC.CC1CC=N1: barrier 228 ± 2 kJ/mol, ΔE = 50 ± 2 kJ/mol

* * *

Start: CCC1=C(C)[C@@H](C)S[C@@H]1C
→ C=C/C(CC)=C(/C)C(C)S: barrier 319 ± 3 kJ/mol, ΔE = 94 ± 3 kJ/mol
→ C.CCc1c(C)csc1C: barrier 320 ± 3 kJ/mol, ΔE = 2 ± 3 kJ/mol

* * *

Start: C[C@@H](N)O[C@@H]1OSP(N)S1
→ C[C@@H](N)O[C@H](OS)SP=N: barrier 262 ± 3 kJ/mol, ΔE = 143 ± 3 kJ/mol
→ C.N=COC1OSP(N)S1: barrier 403 ± 9 kJ/mol, ΔE = 68 ± 3 kJ/mol

* * *

Start: C=C1COC1C.CP(S)CF
→ C[C@@H]1OC[C@@H]1CSP(C)CF: barrier 218 ± 9 kJ/mol, ΔE = -97 ± 3 kJ/mol

* * *

Start: C=C(ON)N(N)CCC
→ C/C(=N\N)ON.C=CC: barrier 231 ± 3 kJ/mol, ΔE = 20 ± 3 kJ/mol
→ CCC/[N+]([NH-])=C(\C)ON: barrier 291 ± 3 kJ/mol, ΔE = 53 ± 3 kJ/mol
→ C=C(/N=C\CC)ON.N: barrier 331 ± 3 kJ/mol, ΔE = -37 ± 3 kJ/mol
→ C=[C-][NH+](N)CCC.N=O: barrier 359 ± 3 kJ/mol, ΔE = 344 ± 3 kJ/mol

* * *

Start: C[C@@H]1[C@H]2NO[C@@]12F
→ CC(C=N)C(=O)F: barrier 94 ± 2 kJ/mol, ΔE = -374 ± 2 kJ/mol
→ C/C=C(F)/C=[NH+]\[O-]: barrier 181 ± 2 kJ/mol, ΔE = -135 ± 2 kJ/mol

* * *

Start: O[C@@H]1C[C@H]1Br
→ C=CC(O)Br: barrier 156 ± 2 kJ/mol, ΔE = -46 ± 1 kJ/mol
→ BrC1=CC1.O: barrier 340 ± 2 kJ/mol, ΔE = 158 ± 1 kJ/mol
→ O=C1CC1Br.[H][H]: barrier 415 ± 2 kJ/mol, ΔE = 163 ± 1 kJ/mol